Calculated reactions, lowest barriers found (electronic energies, gas phase; relative to separate molecules)

From C=P.OC1=CC1

| product | barrier (kcal/mol) | reaction energy (kcal/mol) | kind |
|---|---|---|---|
| CPC1CC1=O | 6.5 ± 0.5 | -53.6 ± 0.4 | addition |
| CPC1C=C1O | 12.5 ± 0.5 | -29.6 ± 0.4 | addition |
| O=C1CC1CP | 15.1 ± 0.4 | -47.8 ± 0.4 | addition |
| CPC1(O)C=C1 | 15.6 ± 0.5 | -30.8 ± 0.4 | addition |
| CPOC1=CC1 | 30.0 ± 0.5 | -34.6 ± 0.4 | addition |

From C1=C(Oc2ccccc2)C1.C=P

| product | barrier (kcal/mol) | reaction energy (kcal/mol) | kind |
|---|---|---|---|
| CPC1(Oc2ccccc2)C=C1 | 14.3 ± 0.8 | -34.5 ± 0.8 | addition |
| C=PC1(Oc2ccccc2)CC1 | 14.9 ± 0.8 | -56.1 ± 0.8 | addition |
| C1=C[C@H]2CP[C@H]3C[C@]34O[C@]24C=C1 | 29.9 ± 2.2 | -31.8 ± 0.8 |  |
| C=PC1C=C(OC2=CC2)C=CC1 | 45.5 ± 0.8 | 6.5 ± 0.8 | addition |

From C=P.OCCC1=CC1

| product | barrier (kcal/mol) | reaction energy (kcal/mol) | kind |
|---|---|---|---|
| CPC1C/C1=C/CO | 11.6 ± 0.6 | -44.5 ± 0.6 | addition |
| C=PC1(CCO)CC1 | 19.5 ± 0.6 | -51.9 ± 0.6 | addition |
| CPOCCC1=CC1 | 26.9 ± 0.6 | -35.5 ± 0.6 | addition |
| PCOCCC1=CC1 | 37.3 ± 0.6 | -13.3 ± 0.6 | addition |

From C=P.[SiH3]C1=CC1

| product | barrier (kcal/mol) | reaction energy (kcal/mol) | kind |
|---|---|---|---|
| CPC1CC1=[SiH2] | 14.5 ± 2.0 | -27.4 ± 0.4 | addition |
| C=PC1([SiH3])CC1 | 15.7 ± 0.4 | -51.8 ± 0.4 | addition |